Easiest reactions found, calculated (gas phase, no zero-point energy; products apart; machine-learned potential)

**CC(=N)CC=S**
- CC1(N)C=CS1: barrier 2.10 ± 0.02 eV; energy change +0.19 ± 0.02 eV
- C=C1CC(S)N1: barrier 2.11 ± 0.02 eV; energy change +0.55 ± 0.02 eV
- CC(=N)C1CS1: barrier 2.20 ± 0.02 eV; energy change -0.13 ± 0.02 eV
- C/C(N)=C/C=S: barrier 2.30 ± 0.02 eV; energy change -0.62 ± 0.02 eV
- CC(=N)/C=C/S: barrier 2.43 ± 0.02 eV; energy change -0.13 ± 0.02 eV
- C=C1CCSN1: barrier 2.62 ± 0.09 eV; energy change +0.06 ± 0.02 eV
- C.N#CCC=S: barrier 4.04 ± 0.09 eV; energy change +0.30 ± 0.02 eV